Isomers by computed energy, kJ/mol (gas phase, electronic energies; best shapes found; from a machine-learned potential, ±3 kJ/mol)

| isomer | energy |
|---|---|
| C=C1[C@@H](CO)C(C)=NN[C@@H]1C | 0 |
| C=C1NN[C@H](C)[C@@H]2COC[C@@H]12 | 33 |
| C=C1NN[C@H](C)C(=C)[C@H]1CO | 42 |
| C=C1NN2[C@H](C)[C@@]2(C)[C@H]1CO | 71 |

| isomer | energy |
|---|---|
| CCS/C=C(\C)C#N | 0 |
| C[C@H](C#N)[C@H]1CCS1 | 3 |
| CCS[C]C(C)C#N | 205 |

| isomer | energy |
|---|---|
| CCC12CCCP1C2 | 0 |
| C/C=C1/CCCPC1 | 9 |
| C=CC(=C)CCCP | 109 |
| C=C(CC)CCC=P | 114 |

| isomer | energy |
|---|---|
| NC1CC=C2CCON21 | 0 |
| N[C@H]1C[C@@H]1C1=NOCC1 | 29 |
| C/C=C(\N=O)[C@H]1C[C@@H]1N | 131 |
| NC1C/C1=C1/CCON1 | 148 |
| C=C[C@@H](N=O)[C@H]1C[C@@H]1N | 154 |
| C=C[C@H](N=O)[C@H]1C[C@@H]1N | 157 |
| N[C@H]1C[C@@H]1[C@]12C[C@H]1ON2 | 242 |